Isomers, calculated energies in kcal/mol (gas phase, electronic energies; best shapes found; from a machine-learned potential)

| isomer | energy |
|---|---|
| [O-]C(O)O | 0.0 |
| [O-]COO | 70.4 ± 0.2 |
| [O-]OCO | 73.5 ± 0.2 |

| isomer | energy |
|---|---|
| BrC1=COCCC1 | 0.0 |
| Br/C=C1\CCCO1 | 2.0 ± 0.5 |
| OCCCC#CBr | 34.0 ± 0.5 |